Loss of hydrogen chloride, calculated (electronic energies, gas phase; reactants and products apart; closed-shell steps only; from a machine-learned potential, ±2 kJ/mol)

barrier, reaction energy in kJ/mol
BO.CC[SiH2]Cl → B=O.CC[SiH3].Cl: 186, 146
CC[C@H]1C[C@@H](Cl)CO1 → CCC1C=CCO1.Cl: 239, 77
C=CC[C@H](F)[C@](C)(Cl)C(=C)C → C=CCC(F)C(=C)C(=C)C.Cl: 221, 75
CCO[C@](C)(O)[C@](C)(S)Cl → C=C(S)C(C)(O)OCC.Cl: 171, 78
CC[C@](C)(SS)[C@H](Cl)CO → CCC(C)(/C=C/O)SS.Cl: 265, 65
C=C(Cl)/C(=C/CC)NC → C=C=C(/C=C/C)NC.Cl: 272, 111
CO.CS(=O)[SiH2]Cl → C=S.CO[SiH2]O.Cl: 170, -103
CCC(O)(C=O)CCl → CCCC(=O)C=O.Cl: 261, 43
NCC1(Cl)CNC1 → Cl.NCC1=CNC1: 250, 101
C=C1CS[C@H](O)[C@H]1Cl → C=C1C=C(O)SC1.Cl: 247, 49